Computed reactions and their energies (gas phase, no zero-point energy; reactants and products apart; closed-shell steps only)

Start: CCSC=C=S.O=C1CON1
* CCS/C=C(\S)OC1=NOC1, reaction energy -6 ± 1 kcal/mol  (addition)
* CCSC(C=S)OC1=NOC1, reaction energy -5 ± 1 kcal/mol  (addition)

Start: C[C@@H]1SC[C@@]1(O)[C@@H](C)Cl
* C=C[C@@](O)(CS)[C@@H](C)Cl, reaction energy +9 ± 1 kcal/mol
* C=C[C@]1(O)CS[C@H]1C.Cl, reaction energy +23 ± 1 kcal/mol  (loss of hydrogen chloride)
* C=C(O)C(C)Cl.CC=S, reaction energy +27 ± 1 kcal/mol  (retro-[2+2] cycloaddition)
* C[C@@H]1SC=C1[C@@H](C)Cl.O, reaction energy +17 ± 1 kcal/mol  (loss of water)
* CS[C@@H](C)C(=O)[C@@H](C)Cl, reaction energy -5 ± 1 kcal/mol
* CCSCC(=O)C(C)Cl, reaction energy -3 ± 1 kcal/mol

Start: CC(N)(N)C1=COCO1
* CC(=N)C1=COCO1.N, reaction energy +9 ± 1 kcal/mol  (loss of ammonia)
* CC(N)(N)C1=[O+][CH-]OC1, reaction energy +45 ± 2 kcal/mol  (hydrogen shift)
* C[C@@]1(N)N[C@@]12COCO2, reaction energy +9 ± 1 kcal/mol
* C.N=C(N)C1=COCO1, reaction energy +6 ± 1 kcal/mol  (loss of methane)

Start: OC1=C2C[C@@H](O1)[C@H](Cl)O2
* O=C1O[C@@H]2C[C@H]1O[C@H]2Cl, reaction energy -74 ± 1 kcal/mol  ([1,3] hydrogen shift)
* O=C(O)[C@@]12C[C@@H]1[C@H](Cl)O2, reaction energy -45 ± 1 kcal/mol  ([1,3] shift of a group)
* O=C=C1C[C@@H](O)[C@H](Cl)O1, reaction energy -41 ± 1 kcal/mol